Calculated barriers (gas phase, electronic energies)

Reactant: C#C/C=C(\S)N=C
Product: C=C=CC(=S)N=C
Barrier: 31.9 ± 0.5 kcal/mol

Reactant: C#C/C=C(\S)N=C
Product: C#CC1CN=C1S
Barrier: 36.4 ± 0.5 kcal/mol

* * *

Reactant: COC(O)(F)OCOPO
Product: COC(=O)OCOPO.F
Barrier: 26.9 ± 0.7 kcal/mol

Reactant: COC(O)(F)OCOPO
Product: COC(=O)F.OCOPO
Barrier: 41.5 ± 0.7 kcal/mol

Reactant: COC(O)(F)OCOPO
Product: CO.O=C(F)OCOPO
Barrier: 43.8 ± 0.7 kcal/mol

Reactant: COC(O)(F)OCOPO
Product: COCOPO.O=C(O)F
Barrier: 76.3 ± 0.7 kcal/mol

* * *

Reactant: OC1=CCC2N=C12
Product: OC1=CCC=N[C]1
Barrier: 22.5 ± 0.5 kcal/mol

Reactant: OC1=CCC2N=C12
Product: OC1=C2NC2C=C1
Barrier: 42.2 ± 0.5 kcal/mol

Reactant: OC1=CCC2N=C12
Product: OC12[C-]3C4CC1[N+]342
Barrier: 46.8 ± 0.5 kcal/mol

Reactant: OC1=CCC2N=C12
Product: C=C/C(O)=C1C=N\1
Barrier: 47.4 ± 0.5 kcal/mol

Reactant: OC1=CCC2N=C12
Product: O=C1CCC2N=C12
Barrier: 60.4 ± 0.5 kcal/mol

* * *

Reactant: FC(F)(F)OC1CCN1
Product: C1=NCC1.OC(F)(F)F
Barrier: 29.4 ± 0.6 kcal/mol

Reactant: FC(F)(F)OC1CCN1
Product: C=C.N=COC(F)(F)F
Barrier: 65.0 ± 2.1 kcal/mol